[1,3] shift of a group: 10 computed examples (electronic energies, gas phase; closed-shell steps only; machine-learned potential, ±0.6 kcal/mol)

(reaction energy; kcal/mol)
CS/C=C/F>>CC(F)C=S  -5
CC(C)(O)C(O)N=O>>CC(C)(O)O/N=C/O  -15
C=CN1CC1(C)N=O>>CC1(N=O)CCC=N1  -34
ON1C=CCC1(F)Br>>O[C@@H]1C=N[C@](F)(Br)C1  -36
C/C=C1/CCC1(F)OCBr>>CC(F)C1=C(OCBr)CC1  5
C=NC1(CC)COB1O>>CCC1=NCCOB1O  -27
C=C=NC1(O)OCCS1>>C=C1N=C(O)OCCS1  -18
C=C(Br)C=C(C)C>>C=C=CC(C)(C)Br  11
O=C=C(Br)CO>>C=C(Br)C(=O)O  -28
CSC(=N)N(C)F>>CNC(=S)N(C)F  -9